Loss of acetaldehyde, calculated barrier and reaction energy (gas phase, electronic energies; products apart; closed-shell steps only; ±3 kJ/mol)

(barrier, reaction energy; kJ/mol)
CC(O[N+](=O)[O-])S(C)=O → CC=O.CSO[N+](=O)[O-]: 107, +27
CC(Oc1ccccc1)O[N+](=O)[O-] → CC=O.O=[N+]([O-])Oc1ccccc1: 191, +55
CC(Cl)O[N+](=O)[O-] → CC=O.O=NOCl: 193, +104
C=C=C(C(C)O)N(S)NC → CC#CN(S)NC.CC=O: 222, +93
C=CO/C=C/CN=O → C#CCN=O.CC=O: 264, +87
C=C=C(NC)C(C)O → C=C=CNC.CC=O: 381, +71